Computed reactions, easiest found (gas phase, electronic energies; products apart; machine-learned potential, ±0.3 kcal/mol)

C=CCC(C=O)C(C)C
* C=CCO/C=C/C(C)C, activation energy 47.6 kcal/mol, energy change 16.4 kcal/mol  ([3,3] sigmatropic shift)
* CC(C)C1=COCCC1, activation energy 62.7 kcal/mol, energy change -7.2 kcal/mol
* C=CC/C(=C/O)C(C)C, activation energy 74.2 kcal/mol, energy change 7.2 kcal/mol  ([1,3] hydrogen shift)
* C[C@H]1CCCC[C@H]1C=O, activation energy 105.7 kcal/mol, energy change -21.3 kcal/mol

CC(=O)CCC(C=O)CC(C)=O
* CC(=O)CC[C@H]1C=C(C)O[C@H]1O, activation energy 44.6 kcal/mol, energy change 3.3 kcal/mol
* CC(=O)CCC(C=O)/C=C(/C)O, activation energy 70.7 kcal/mol, energy change 10.6 kcal/mol  ([1,3] hydrogen shift)
* CC(=O)CC(C=O)C/C=C(/C)O, activation energy 71.3 kcal/mol, energy change 6.2 kcal/mol  ([1,3] hydrogen shift)
* CC(=O)/C=C/CCC(C)=O.[C-]#[O+].[H][H], activation energy 74.0 kcal/mol, energy change 33.8 kcal/mol
* C=CC(C)=O.CC(=O)CCC=O, activation energy 96.0 kcal/mol, energy change 21.7 kcal/mol

CC(=O)CCCC=O
* CC1(O)CCC=CO1, activation energy 38.0 kcal/mol, energy change 0.6 kcal/mol
* CC1=CCCC(O)O1, activation energy 38.5 kcal/mol, energy change 0.8 kcal/mol
* C/C(O)=C/C/C=C\O, activation energy 49.0 kcal/mol, energy change 16.8 kcal/mol
* CC1CCCC(=O)O1, activation energy 54.5 kcal/mol, energy change -15.3 kcal/mol
* C=C(O)CCCC=O, activation energy 69.0 kcal/mol, energy change 12.8 kcal/mol  ([1,3] hydrogen shift)
* C[C@H]1O[C@@H]2CC[C@H]1O2, activation energy 70.0 kcal/mol, energy change 4.4 kcal/mol
* CC(=O)CC/C=C/O, activation energy 72.5 kcal/mol, energy change 9.0 kcal/mol  ([1,3] hydrogen shift)
* C/C(O)=C/CCC=O, activation energy 72.7 kcal/mol, energy change 11.6 kcal/mol  ([1,3] hydrogen shift)
* CC(=O)CC/C=C\O, activation energy 73.6 kcal/mol, energy change 4.7 kcal/mol  ([1,3] hydrogen shift)
* C=CCC(C)=O.C=O, activation energy 75.3 kcal/mol, energy change 33.5 kcal/mol  (loss of formaldehyde)
* C=C=O.CCCC=O, activation energy 96.2 kcal/mol, energy change 29.1 kcal/mol  (loss of ketene)
* CCCC(=O)C(C)=O, activation energy 98.6 kcal/mol, energy change -1.2 kcal/mol